Computed reactions and their energies (gas phase, electronic energies; reactants and products apart; closed-shell steps only; ±0.6 kcal/mol)

Start: C=C(F)N=O.C[C@@]1(O)O[C@H]1Cl
→ C[C@@]1(OC/C(F)=N\O)O[C@H]1Cl: ΔE = -27 kcal/mol
→ O/N=C(/F)CC[C@@]1(O)O[C@H]1Cl: ΔE = -42 kcal/mol
→ C/C(F)=N\O[C@@]1(Cl)O[C@@]1(C)O: ΔE = -40 kcal/mol
→ C[C@@]1(OC[C@@H](F)N=O)O[C@H]1Cl: ΔE = -10 kcal/mol
→ C[C@@]1(O[C@](C)(F)N=O)O[C@H]1Cl: ΔE = -21 kcal/mol

Start: CC(=O)C1=CC(C)O1
→ C/C=C/C(=O)C(C)=O: ΔE = -24 kcal/mol
→ C=C(O)C1=CC(C)O1: ΔE = 10 kcal/mol

Start: CNSC.N[C@@]12CO[C@@H]1C2
→ CSN(C)[C@@H]1C[C@]1(N)CO: ΔE = -42 kcal/mol

Start: CCC(=S)/C=C\O
→ CC/C(S)=C/C=O: ΔE = 3 kcal/mol
→ CCC(S)=C=CO: ΔE = 30 kcal/mol
→ CC.O=CC=C=S: ΔE = 29 kcal/mol

Start: C=C(C)/N=C1\CNCC1(C)N
→ CC1=N[C@@H]2[C@H](C1)NC[C@]2(C)N: ΔE = -22 kcal/mol
→ CC(C)=NC1=CNCC1(C)N: ΔE = -4 kcal/mol
→ C[C@@]1(N)CNC[C@H]1N=C1CC1: ΔE = 27 kcal/mol

Start: CS(=O)([O-])=CC#N
→ C=S(=O)([O-])CC#N: ΔE = 17 kcal/mol
→ C=S([O-])(O)=CC#N: ΔE = 45 kcal/mol
→ C=S(=O)([O-])C=C=N: ΔE = 50 kcal/mol
→ CS([O-])(O)#CC#N: ΔE = 51 kcal/mol
→ CS(=O)(=O)C1[C-]=N1: ΔE = 49 kcal/mol
→ CC(C#N)S(=O)[O-]: ΔE = -16 kcal/mol

Start: O=C(OC(=S)Cl)C1CC1
→ O=C(Cl)SC(=O)C1CC1: ΔE = -11 kcal/mol
→ O=C(Cl)C1CC1.O=C=S: ΔE = -23 kcal/mol
→ O=C(S)Cl.O=C=C1CC1: ΔE = 30 kcal/mol
→ SC1(Cl)OC(=C2CC2)O1: ΔE = 45 kcal/mol
→ OC(OC(=S)Cl)=C1CC1: ΔE = 32 kcal/mol

Start: CN1BCOC/C1=C/F
→ C[N+]1=C(CF)COC=[BH-]1: ΔE = 27 kcal/mol
→ C=C1C(F)OCBN1C: ΔE = -13 kcal/mol
→ C=O.CN1BC/C1=C/F: ΔE = 32 kcal/mol
→ CN=BCOC/C=C/F: ΔE = 21 kcal/mol
→ CNBCOC=C=CF: ΔE = 27 kcal/mol